Calculated relative energies of isomers, eV (electronic energies, gas phase; best shapes found; ±0.015 eV)

| isomer | energy |
|---|---|
| CC#C[SiH2]O | 0.00 |
| CC=C=[SiH]O | 1.20 |
| C/C=C1/O[SiH2]1 | 1.39 |
| CC(O)=C=[SiH2] | 2.44 |